Calculated barriers (gas phase, electronic energies; relative to separate molecules)

# C=C(COC)OC(=O)O
  COCC(C)=O.O=C=O   barrier 1.50 ± 0.02 eV  (loss of carbon dioxide)
  C=C(O)COC.O=C=O   barrier 1.77 ± 0.02 eV  (loss of carbon dioxide)
  C=C(C)OC(=O)O.C=O   barrier 2.18 ± 0.02 eV  (loss of formaldehyde)
  C#CCOC.O=C(O)O   barrier 2.45 ± 0.02 eV
  C=C=COC.O=C(O)O   barrier 2.68 ± 0.02 eV
  C=C1COC(O)(OC)O1   barrier 3.34 ± 0.02 eV


# CC(C)=[N+]1[BH2-]N=CO1
  CC(C)=NBNC=O   barrier 1.86 ± 0.09 eV


# CO[C@@H]1S[C@@H]1N.FC1=C(Br)C1
  CO[C@@H]1S[C@@H]1[NH2+][C@]1(F)C[C-]1Br   barrier 0.92 ± 0.03 eV  (addition)